Calculated relative energies of isomers, kJ/mol (electronic energies, gas phase; best shapes found; ±2 kJ/mol)

CCC#CN(C)/C=C\N < CCC#CN(C)CC=N < CCC1=[C-][N+](C)=CC1N < CC/C=[C-]/[N+](C)=C\C=N
0, 9, 58, 78

C/C=C\C(C)=C(C)C < CC1=CC(C)C1(C)C < C[C@@H]1[C@H]2C[C@H]2C1(C)C < C=C=CC(C)C(C)C
0, 23, 60, 64